Isomers, calculated energies in kJ/mol (electronic energies, gas phase; best shapes found; ±3 kJ/mol)

isomer,energy
C=C1CCCC1(F)CC,0
C=CC/C(C)=C(\F)CC,71
C/C=C(\F)[C@@]1(C)C[C@@H]1C,84
C=CCC(C)C1(F)CC1,112